Isomers by computed energy, kJ/mol (gas phase, electronic energies; best shapes found; from a machine-learned potential)

| isomer | energy |
|---|---|
| C[C@@H]1CS[C@H](C)[C@]1(F)S | 0 |
| CCCSC(C)C(F)=S | 55 ± 3 |
| CCSCC(C)C(F)=S | 58 ± 3 |
| C=C[C@](F)(S)[C@H](C)CS | 88 ± 3 |

| isomer | energy |
|---|---|
| C=CC#C/C=C\C | 0 |
| C1#CCCCC=C1 | 38 ± 1 |
| C=C=CC#CCC | 66 ± 1 |
| C1=CC(=C2CC2)C1 | 81 ± 1 |
| C=CC=C=C1CC1 | 84 ± 1 |

| isomer | energy |
|---|---|
| CS(=O)(=O)c1cncs1 | 0 |
| O=S1(=O)CC12C=NCS2 | 164 ± 3 |
| C=S(=O)(O)c1cncs1 | 198 ± 3 |
| CS1(=O)=C2C=NC(O1)S2 | 308 ± 3 |
| CS12([O-])=C3C=NC(O1)[S+]32 | 314 ± 3 |

| isomer | energy |
|---|---|
| C/N=C1\CCCN=C1Cl | 0 |
| CNC1=C(Cl)N=CCC1 | 6 ± 3 |
| C=NC1=C(Cl)NCCC1 | 15 ± 3 |
| C=C/C(=N\C)C(Cl)N=C | 110 ± 3 |